Calculated relative energies of isomers, kJ/mol (gas phase, electronic energies; best shapes found)

| isomer | energy |
|---|---|
| CC(C)(N)/C(CO)=N/O | 0 |
| CC(C)(N)/C(CO)=N\O | 1 ± 3 |
| CC(C)(N)/C(CO)=[NH+]\[O-] | 39 ± 3 |
| CC(C)(N)C1(NO)CO1 | 87 ± 3 |

| isomer | energy |
|---|---|
| C=C/C=C/F | 0 |
| FC1C=CC1 | 40 ± 1 |
| CC=C=CF | 70 ± 2 |
| C=C1CC1F | 97 ± 1 |

| isomer | energy |
|---|---|
| C=CC(OC(=O)CNC(C)=O)C(F)F | 0 |
| C=C[C@@H](O[C@]1(O)CN=C(C)O1)C(F)F | 82 ± 4 |
| C=CC(OC(=O)CNC(=C)O)C(F)F | 114 ± 4 |

| isomer | energy |
|---|---|
| CC(C)=C/C=C(\C)P(C)C | 0 |
| C=C(/C=C/C(C)C)P(C)C | 15 ± 3 |
| C/C(=C\[C@@H]1C[C@H]1C)P(C)C | 46 ± 3 |
| C=P(C)=C(C)/C=C/C(C)C | 151 ± 3 |

| isomer | energy |
|---|---|
| O=C1[C@@H](Cl)N[C@H]2C[C@@H]12 | 0 |
| [O-]C1=C(Cl)[NH+]=CCC1 | 30 ± 2 |
| O=C=CCC/N=C\Cl | 32 ± 2 |
| OC1=C(Cl)N[C@H]2C[C@@H]12 | 57 ± 2 |
| [O-]C1=CCC=[NH+]C1Cl | 130 ± 2 |
| O[C@]12[C@@H]3C[C@@H]3N1[C@@H]2Cl | 181 ± 2 |
| O=CC(Cl)NC1C=C1 | 195 ± 2 |
| O=C1[C@@H](Cl)[NH2+][C@H]2[CH-][C@@H]12 | 298 ± 2 |

| isomer | energy |
|---|---|
| C=CC(=O)SC | 0 |
| C=C1OC1SC | 168 ± 2 |
| C=[C-][S+](C)C=O | 321 ± 2 |